Loss of ethylene: 10 computed examples (electronic energies, gas phase; products apart; closed-shell steps only; from a machine-learned potential)

barrier, reaction energy in kJ/mol
N[Si](O)(C=S)CCF → C=C.N[Si](O)(F)C=S: 107 ± 2, -95 ± 2
CCC(O)(NC)C(=N)S → C=C.CN/C(O)=C(/N)S: 269 ± 3, 128 ± 3
C/C=C(\C)C(C)CC → C/C=C(\C)CC.C=C: 249 ± 1, 111 ± 1
C=C(F)C(CC)C[SiH3] → C/C(F)=C/C[SiH3].C=C: 249 ± 2, 96 ± 2
CCC(=O)C(=O)C1(C)CCC1 → C=C.CC1(C(=O)C=O)CCC1: 321 ± 2, 142 ± 2
C=CO/C(=N\CCO)SC → C=C.CSC(=O)/N=C/CO: 264 ± 3, 1 ± 3
CCN(N)[Si]1(C)NC1=O → C=C.C[Si]1(NN)NC1=O: 348 ± 3, 96 ± 3
C=C(N)C(C)OCC → C=C.C=C(N)C(C)O: 304 ± 2, 72 ± 2
CCC/C(O)=C(/C)N → C=C.C=C(O)C(C)N: 259 ± 2, 101 ± 2
C=C(CC)/C(=C/S)CC → C=C.CCC(C)=C=CS: 296 ± 3, 169 ± 3